Isomers, calculated energies in kcal/mol (gas phase, electronic energies; best shapes found)

| isomer | energy |
|---|---|
| CC(=O)/C(F)=C/S | 0.0 |
| C=C(F)SC(C)=O | 0.7 ± 0.5 |
| CC(=O)/C(F)=C\S | 0.8 ± 0.5 |
| CC(=O)C1(F)CS1 | 2.1 ± 0.5 |
| CC(=O)C(=S)CF | 5.6 ± 0.5 |
| CC(=O)C(F)C=S | 6.1 ± 0.5 |
| C=C(O)C1(F)CS1 | 14.0 ± 0.5 |
| C=[S+]/C(F)=C(/C)[O-] | 36.5 ± 0.5 |

| isomer | energy |
|---|---|
| C1PCC2CC1=N[SiH2]2 | 0.0 |
| C1[C@@H]2C[C@@]3(CP13)N[SiH2]2 | 13.2 ± 0.6 |
| C1=C2CPCC1[SiH2]N2 | 16.6 ± 0.6 |
| C=C1CC(CP)[SiH]=N1 | 27.9 ± 0.6 |

| isomer | energy |
|---|---|
| CC(C)CC(O)N(C)C | 0.0 |
| CC(C)CCON(C)C | 36.2 ± 0.6 |
| CON(C)CCC(C)C | 38.1 ± 0.6 |
| CC(C)CC[N+](C)(C)[O-] | 45.9 ± 0.6 |
| CC(C)C[CH-][N+](C)(C)O | 85.9 ± 0.6 |

| isomer | energy |
|---|---|
| O=CC(O)(S)CCF | 0.0 |
| O=CC(O)(CF)CS | 1.1 ± 0.6 |
| O[C@@H]1SC[C@@]1(O)CF | 3.3 ± 0.6 |

| isomer | energy |
|---|---|
| NC1=CC(S)C1=O | 0.0 |
| NC(=C=O)/C=C/S | 10.1 ± 0.5 |
| NC(=C=O)CC=S | 13.7 ± 0.5 |
| [NH2+]=C1C([O-])=CC1S | 21.0 ± 0.5 |

| isomer | energy |
|---|---|
| C=NS/N=C(F)/N=C/O | 0.0 |
| C=NS/N=C(O)/N=C/F | 1.8 ± 0.6 |
| C=NSN(C#N)C(O)F | 4.3 ± 0.6 |
| C=NSN=C=NC(O)F | 12.0 ± 0.6 |

| isomer | energy |
|---|---|
| CC(=O)C(O)CC(N)=O | 0.0 |
| C[C@@]1(N)C[C@@H](O)C(=O)O1 | 1.9 ± 0.6 |
| CC(=N)CC(O)C(=O)O | 9.2 ± 0.6 |
| C=C(N)CC(O)C(=O)O | 13.0 ± 0.6 |
| C[C@@]1(N)C[C@H]2O[C@@]2(O)O1 | 37.9 ± 0.6 |

| isomer | energy |
|---|---|
| C#CC(Cl)(NC=O)ONC | 0.0 |
| C#CC(Cl)(/N=C/O)ONC | 7.9 ± 0.7 |
| C=C1N(C=O)C1(Cl)ONC | 9.4 ± 0.7 |

| isomer | energy |
|---|---|
| CC#C/C(N)=N\O | 0.0 |
| CC#C/C(N)=[NH+]/[O-] | 5.0 ± 0.5 |
| CC#CC(=N)NO | 5.1 ± 0.5 |
| CC=C=C([NH-])[NH+]=O | 48.4 ± 2.1 |

| isomer | energy |
|---|---|
| C=NC1=NSSCC1 | 0.0 |
| C1CC2=NCN2SS1 | 12.1 ± 0.6 |
| C=CSSN=C=NC | 18.9 ± 0.6 |
| C=NC(CC=S)N=S | 49.0 ± 2.1 |